Computed activation energies (gas phase, no zero-point energy; ±0.8 kcal/mol)

C=C=C(CC)C(CC)C(=[O:1])[SH:2]>>C=C=C(CC)C(CC)C([OH:1])=[S:2]
broken S2–H3; formed O1–H3
barrier 32.7 kcal/mol

CCC(C(CC)C(=[O:3])[SH:4])=[C:2]=[CH2:1]>>CCC1=[C:2]([CH3:1])[O:3]C(=[S:4])C1CC
broken S4–H5; formed C1–H5, C2–O3
barrier 52.2 kcal/mol

C=[C:1]=C(CC)[CH:2](C(=O)S)[CH2:3][CH3:4]>>C=[CH:1]/C(CC)=[CH:2]/C(=O)S.[CH2:3]=[CH2:4]
broken C2–C3, C4–H5; formed C1–H5
barrier 55.1 kcal/mol

CCC(C(=O)S)[C:2](=C=[CH2:1])[CH2:3][CH3:4]>>CCC(C(=O)S)[C:2]#C[CH3:1].[CH2:3]=[CH2:4]
broken C2–C3, C4–H5; formed C1–H5
barrier 57.6 kcal/mol

C=[C:1]=[C:2](CC)C(CC)C(=O)[SH:3]>>C=[C:1]1[C@H:2](CC)[C@H](CC)C(=O)[S:3]1
broken S3–H4; formed C1–S3, C2–H4
barrier 59.4 kcal/mol

C=C=C(CC)[CH:1](CC)[C:2](=O)[SH:3]>>C=C=C(CC)[CH2:1]CC.O=[C:2]=[S:3]
broken C1–C2, S3–H4; formed C1–H4
barrier 71.7 kcal/mol